[1,3] hydrogen shift, calculated (electronic energies, gas phase; closed-shell steps only)

barrier, reaction energy in kJ/mol
- O=C1CCCN1 → OC1=CCCN1: 324 ± 2, 113 ± 2
- CS(=O)C1CCC(=O)N1 → [CH2-][S+](O)C1CCC(=O)N1: 219 ± 3, 112 ± 3
- CC(=O)CC1CCC(=O)N1 → CC(=O)CC1CC=C(O)N1: 321 ± 3, 111 ± 3
- CSC1CCC(=O)N1 → CSC1CCC(O)=N1: 214 ± 2, 45 ± 2
- CC(C)(/N=C/O)C(N)=O → CC(C)(NC=O)C(N)=O: 156 ± 3, -50 ± 3
- CC1=N[C@@H](C)O[C@@H]1C → C=C1N[C@@H](C)O[C@@H]1C: 317 ± 2, 48 ± 2
- BOc1oc(NC)cc1N → BOC1=C([NH-])C/C(=[NH+]/C)O1: 363 ± 3, 178 ± 3
- C#CC(=O)C1NO1 → C#C/C(O)=C1/NO1: 304 ± 2, 77 ± 2
- CC(N)(O)C(=N)CO → CC(N)(O)/C(N)=C\O: 289 ± 2, 4 ± 2
- C[C@@H](O)[C@H]1COC1=O → CC(O)C1=C(O)OC1: 392 ± 1, 139 ± 1
- CCC/C(N)=C(/N)NC → CCC/C(N)=C(/[NH-])[NH2+]C: 220 ± 3, 175 ± 3
- CC(C)C(N)(Cl)CN → CC(C)C([NH3+])(Cl)[CH-]N: 331 ± 2, 315 ± 2